[R]C=CC with ozone ([3+2] cycloaddition): calculated barriers against R (gas phase, electronic energies; relative to separate molecules; lowest routes found; ±0.8 kcal/mol)

R = methoxymethyl: C/C=C/COC.O=[O+][O-] → COC[C@@H]1OOO[C@H]1C

| R | barrier relative to R = H (kcal/mol) | reaction energy (kcal/mol) |
|---|---|---|
| trifluoromethoxy | +1.4 | -61.9 |
| silyl | -0.9 | -53.5 |
| methoxymethyl | -0.6 | -59.8 |
| 2-thienyl | -3.4 | -54.1 |
| methyl | -2.1 | -59.3 |
| H | 0.0 | -57.1 |
| dihydroxyboryl | -1.9 | -58.4 |
| 4-pyridyl | -0.6 | -55.0 |
(R = H: 3.6 kcal/mol)